Computed activation energies (electronic energies, gas phase)

Reactions of C=C[C@H]1C(C)=C1OC[C@H](C)S
1. C=C=C(/C=C/C)OCC(C)S; barrier 44.0 ± 0.8 kcal/mol

* * *

Reactions of CNCCCC(C)(F)P
1. CNCCCC(C)=P.F; barrier 52.0 ± 0.6 kcal/mol
2. C=C(P)CCCNC.F; barrier 58.1 ± 0.6 kcal/mol
3. CNCC/C=C(\C)P.F; barrier 65.4 ± 0.6 kcal/mol
4. CC(F)=P.CCCNC; barrier 92.1 ± 2.1 kcal/mol
5. C.CNCCCC(F)=P; barrier 92.7 ± 2.1 kcal/mol
6. CNCC/C=C(\C)F.P; barrier 95.0 ± 0.6 kcal/mol